[2+2] cycloaddition, calculated reaction energy and barrier (electronic energies, gas phase; relative to separate molecules; ±0.6 kcal/mol)

(reaction energy, barrier; kcal/mol)
CC1C2=C1N2.CS/C=C(\N)Cl | CS[C@@H]1[C@]23N[C@@]2([C@H]3C)[C@@]1(N)Cl | -76.6 | -3.7
C=P.CN(C)CN=C=O | CN(C)C/N=C1/CPO1 | -9.7 | 43.5
C=CC(C)OP.CC(F)C=C=N | C[C@@H](F)[C@H]1C(=N)C[C@@H]1[C@@H](C)OP | -32.3 | 34.4
C=P.NCN=C=O | NCN1PCC1=O | -31.0 | 26.6
C=P.O=C=NCCO | O=C1CPN1CCO | -31.6 | 25.6
BO.O=C=NCCCl | ClCC/N=C1/O[BH2-][OH+]1 | +13.8 | 18.7